Calculated reaction path (electronic energies, gas phase; ±0.03 eV)

C/C(Br)=C(/F)C1PC1=O → C/C(Br)=C(/F)C=P.[C-]#[O+] (retro-[2+1] cycloaddition)

Start (Å)
C 0.0 2.2 0.1
C 1.0 1.1 0.3
Br 2.8 1.6 0.7
C 0.8 -0.2 0.2
F 1.8 -1.1 0.3
C -0.5 -0.9 -0.1
P -0.9 -2.5 0.9
C -0.5 -2.2 -0.9
O -0.3 -2.6 -2.0
H 0.3 2.8 -0.7
H -0.0 2.8 1.1
H -1.0 1.8 -0.1
H -1.3 -0.2 -0.3
H -2.3 -2.4 0.6

Saddle point (Å), 1.05 eV above the start
C 0.1 2.2 -0.0
C 1.1 1.1 0.4
Br 2.8 1.6 0.8
C 0.7 -0.2 0.5
F 1.7 -1.1 0.9
C -0.5 -0.8 0.2
P -0.8 -2.5 0.6
C -0.7 -2.4 -1.1
O -0.5 -2.4 -2.3
H 0.5 2.7 -1.0
H 0.1 3.0 0.7
H -0.9 1.9 -0.1
H -1.3 -0.2 -0.2
H -2.2 -2.7 0.7

Product (Å), -0.56 eV from the start
C 0.1 2.4 0.3
C 1.1 1.3 0.7
Br 2.8 1.8 1.1
C 0.8 -0.0 0.8
F 1.8 -0.9 1.1
C -0.5 -0.6 0.5
P -0.7 -2.3 0.6
C -1.1 -3.8 -2.7
O -0.5 -3.4 -3.6
H 0.5 2.9 -0.6
H 0.1 3.1 1.1
H -0.9 2.0 0.2
H -1.3 0.0 0.2
H -2.1 -2.3 0.3

Bond lengths, start to saddle to product (Å; atoms in order): C6–C8 1.48, 2.11, 4.53; P7–C8 1.84, 1.74, 3.64